Isomers, calculated energies in kcal/mol (gas phase, electronic energies; best shapes found; ±0.6 kcal/mol)

C=C(CC)CCCC(=O)O  0
CCC1(C)CCC=C(O)O1  9
CCC(C)(O)CCC=C=O  24
C/C=C(\C)CCC=C(O)O  25
C=C(CC)CCC=C(O)O  25

CC(F)OS(=O)Cl  0
O=S(=O)(Cl)CCF  4
O=S(O)(Cl)=CCF  46

O=C1S[C@@]2(F)C[C@@H]1C=N2  0
[C-]#[N+]C1(F)CCC(=O)S1  12
O=C=C/C=N\C(=S)CF  29
OC1=C2C=NC(F)(C2)S1  59

COC1=CCNN=C1  0
COC1=CN=NCC1  5
COC1=CNNC=C1  11
COC1=C[CH-][NH+]=NC1  15
COC1=CCN=[NH+][CH-]1  18

CP(C)CC1CC=COC1  0
C=C1CC(CP(C)C)CO1  1
C#CCC(CO)CP(C)C  28

NCCCC(=O)CS  0
CCC1(ON)CSC1  46
NOC1(CS)CCC1  52

CC1NNCC=C1O  0
C=CC(=O)C(C)NN  3
C=C[C@@]1(O)NN[C@@H]1C  18

O[C@@H]1C[C@@H](c2ccncc2)CO1  0
O=CCC(CO)c1ccncc1  7
OC[C@@H]1C[C@H]2O[C@H]3C=C1[C@@H]2C=N3  51
OC[C@@H]1C[C@H]2O[C@@H]3C=N[C@H]2C=C13  82

CCC(CF)COC(=O)O  0
O=C(O)CCC(CO)CF  6
OCC(CF)CC=C(O)O  30

NCC(CO)c1ccc(Cl)cc1  0
OC[C@@H]1CN[C@H]2CC(Cl)=CC=C12  23
NC[C@@H]1CO[C@H]2CC(Cl)=CC=C12  26
OC[C@@H]1CN[C@]2(Cl)C=CC1=CC2  58